Calculated relative energies of isomers, kcal/mol (gas phase, electronic energies; best shapes found; ±0.7 kcal/mol)

CCC/C=C/OSNNC  0
CC/C=C/COSNNC  2
CC[C@@H]1C[C@H]1OSNNC  7

C=C=C(CCC)[C@@H]1S[C@H]1N  0
C=C=C(CCC)C(S)C=N  2
CCCC#CCN/C=C\S  8